Calculated reactions (gas phase, electronic energies; machine-learned potential, ±0.5 kcal/mol)

{
  "reactant": "C#CCC(C=C)OC(C)=O",
  "reactions_kcal_mol": [
    {
      "product": "C=C=CC/C=C/OC(C)=O",
      "barrier": 36,
      "type": "[3,3] sigmatropic shift"
    },
    {
      "product": "C#CC/C=C/COC(C)=O",
      "barrier": 45,
      "type": "[3,3] sigmatropic shift"
    },
    {
      "product": "C=C[C@@H]1C=C=CO[C@@H](C)O1",
      "barrier": 76
    },
    {
      "product": "C#CCC1CCOC(=C)O1",
      "barrier": 78
    },
    {
      "product": "C#CCC=C=C.CC(=O)O",
      "barrier": 83,
      "type": "loss of acetic acid"
    }
  ]
}